Computed reactions, easiest found (gas phase, no zero-point energy; products apart; closed-shell steps only; machine-learned potential)

Reactant: OCCC1(Cl)CO1
Product: O=C(CCl)CCO
Barrier: 50.5 ± 0.5 kcal/mol
Reaction energy: -23.7 ± 0.5 kcal/mol

Reactant: OCCC1(Cl)CO1
Product: OC1(Cl)CCOC1
Barrier: 52.3 ± 0.5 kcal/mol
Reaction energy: -21.1 ± 0.5 kcal/mol

Reactant: OCCC1(Cl)CO1
Product: Cl.OC/C=C1/CO1
Barrier: 56.7 ± 0.5 kcal/mol
Reaction energy: 28.2 ± 0.5 kcal/mol

Reactant: OCCC1(Cl)CO1
Product: O=CC(Cl)CCO
Barrier: 57.0 ± 2.1 kcal/mol
Reaction energy: -18.1 ± 0.5 kcal/mol

Reactant: OCCC1(Cl)CO1
Product: OC/C=C(\Cl)CO
Barrier: 65.2 ± 0.5 kcal/mol
Reaction energy: -8.1 ± 0.5 kcal/mol

Reactant: OCCC1(Cl)CO1
Product: C=CC1(Cl)CO1.O
Barrier: 68.5 ± 0.5 kcal/mol
Reaction energy: 13.8 ± 0.5 kcal/mol

Reactant: OCCC1(Cl)CO1
Product: C=O.CC1(Cl)CO1
Barrier: 95.9 ± 0.5 kcal/mol
Reaction energy: 18.7 ± 0.5 kcal/mol

* * *

Reactant: C#CC(=O)C(N)C=C
Product: N/C=C\CC=C=C=O
Barrier: 32.0 ± 0.6 kcal/mol
Reaction energy: -5.2 ± 0.6 kcal/mol

Reactant: C#CC(=O)C(N)C=C
Product: C#C[C@@]1(O)N[C@H]1C=C
Barrier: 62.2 ± 0.6 kcal/mol
Reaction energy: 20.0 ± 0.6 kcal/mol

Reactant: C#CC(=O)C(N)C=C
Product: N[C@@H]1C2=C=C[C@@H]1CO2
Barrier: 78.5 ± 2.1 kcal/mol
Reaction energy: 58.8 ± 0.6 kcal/mol

* * *

Reactant: CC1=C[C@@H]2C[C@H](O1)O2
Product: CC(=O)/C=C\CC=O
Barrier: 21.0 ± 0.3 kcal/mol
Reaction energy: -18.5 ± 0.3 kcal/mol

Reactant: CC1=C[C@@H]2C[C@H](O1)O2
Product: C=CO/C=C\C(C)=O
Barrier: 46.2 ± 2.0 kcal/mol
Reaction energy: -2.6 ± 0.3 kcal/mol

Reactant: CC1=C[C@@H]2C[C@H](O1)O2
Product: C=CO/C(C)=C\C=O
Barrier: 49.4 ± 0.6 kcal/mol
Reaction energy: -0.5 ± 0.3 kcal/mol

* * *

Reactant: C/N=C(\Br)NO
Product: Br.C/N=C1/NO1
Barrier: 45.6 ± 0.5 kcal/mol
Reaction energy: 33.0 ± 0.5 kcal/mol

Reactant: C/N=C(\Br)NO
Product: CN/C(Br)=N/O
Barrier: 48.7 ± 0.4 kcal/mol
Reaction energy: -4.2 ± 0.4 kcal/mol